Calculated reactions and barriers (gas phase, no zero-point energy; reactants and products apart; machine-learned potential)

reactant: O=C=NC[c:1]1ccc(Cl)c[cH:2]1.[O+](=[O:3])[O-:4]
product: O=C=NC[C@@:1]12C=CC(Cl)=C[C@@H:2]1[O:3]O[O:4]2
bonds: formed C1–O4, C2–O3
barrier: 13 ± 1 kcal/mol
reaction energy: -25 ± 1 kcal/mol

reactant: O=C=NCc1ccc(Cl)[cH:1][cH:2]1.[O+](=[O:3])[O-:4]
product: O=C=NCC1=CC=C(Cl)[C@H:1]2[C@@H:2]1[O:3]O[O:4]2
bonds: formed C1–O4, C2–O3
barrier: 13 ± 1 kcal/mol
reaction energy: -23 ± 1 kcal/mol

reactant: O=[C:2]=[N:1]Cc1ccc(Cl)cc1.[O+](=[O:3])[O-:4]
product: O=[C:2]1[N:1](Cc2ccc(Cl)cc2)[O:3]O[O:4]1
bonds: formed N1–O3, C2–O4
barrier: 25 ± 1 kcal/mol
reaction energy: -18 ± 1 kcal/mol

reactant: O=C=NCc1ccc(Cl)c[cH:1]1.[O+](=[O:2])[O-:3]
product: O=C=NCc1ccc(Cl)c[c:1]1[O:2]O[OH:3]
bonds: broken C1–H4; formed C1–O2, H4–O3
barrier: 34 ± 2 kcal/mol
reaction energy: -43 ± 1 kcal/mol

reactant: CN=[C:1]=[O:2].[N+](#[CH:3])[O-:4]
product: C/N=[c:1]1/[o:2][cH:3]n[o:4]1
bonds: formed C1–O4, O2–C3
barrier: 28 ± 1 kcal/mol
reaction energy: -25 ± 1 kcal/mol

reactant: CN=[C:1]=[O:2].[N+](#[CH:3])[O-:4]
product: C/N=[C:1](/[OH:2])[O:4][N+]#[C-:3]
bonds: broken C3–H5; formed C1–O4, O2–H5
barrier: 43 ± 1 kcal/mol
reaction energy: +20 ± 1 kcal/mol

reactant: CN=C=O.[N+](#[CH:1])[O-:2]
product: CN=C=O.[N+](#[C-:1])[OH:2]
bonds: broken C1–H3; formed O2–H3
barrier: 45 ± 1 kcal/mol
reaction energy: +15 ± 1 kcal/mol

reactant: C(=[N:2][CH3:1])=[O:3].[N+](#[CH:4])[O-:5]
product: C(#[N:2])[O:3]/[CH:4]=N/[O:5][CH3:1]
bonds: broken C1–N2; formed C1–O5, O3–C4
barrier: 83 ± 1 kcal/mol
reaction energy: +5 ± 1 kcal/mol

reactant: C(=[N:2][CH3:1])=[O:3].[N+](#[CH:4])[O-:5]
product: C(#[N:2])[O:3]/[CH:4]=N\[O:5][CH3:1]
bonds: broken C1–N2; formed C1–O5, O3–C4
barrier: 83 ± 1 kcal/mol
reaction energy: +6 ± 1 kcal/mol

reactant: C=C([C@H](F)[C:3](C)=[CH2:4])[C@H:2](C)C=[CH2:1]
product: C=C1[C@H](F)[C@@H:3](C)[CH2:4][CH2:1]C=[C:2]1C
bonds: broken C2–H5; formed C1–C4, C3–H5
barrier: 51 ± 1 kcal/mol
reaction energy: -21 ± 1 kcal/mol

reactant: C=C([C@H](F)[C:3](C)=[CH2:4])[C@H:2](C)C=[CH2:1]
product: C=C1C(F)[C:3](C)([CH3:4])[CH2:1]C=[C:2]1C
bonds: broken C2–H5; formed C1–C3, C4–H5
barrier: 53 ± 1 kcal/mol
reaction energy: -30 ± 1 kcal/mol

reactant: C=C(C)[C@H](F)[C:3]([C@@H:2](C)C=[CH2:1])=[CH2:4]
product: C/[CH:2]=C\[CH3:1].C=C(C)C(F)[C:3]#[CH:4]
bonds: broken C2–C3, C4–H5; formed C1–H5
barrier: 73 ± 1 kcal/mol
reaction energy: +40 ± 1 kcal/mol